Calculated barriers (gas phase, electronic energies)

reaction, barrier (kcal/mol)
C=C(N)CC([O-])CC(=O)O >> C=C([NH-])CC(O)CC(=O)O  4 ± 1
C=C(N)CC([O-])CC(=O)O >> C=C(N)CC=O.C=C([O-])O  17 ± 1
C=C(N)CC([O-])CC(=O)O >> C=C(N)CC(O)/C=C(\[O-])O  27 ± 1
C=C(N)CC([O-])CC(=O)O >> C=C(N)[CH-]C(O)CC(=O)O  41 ± 1
C=C(N)CC([O-])CC(=O)O >> C=C(N)C[C-](O)CC(=O)O  61 ± 1
C=C(N)CC([O-])CC(=O)O >> C=C=N.[CH2-]C(O)CC(=O)O  66 ± 1
C=C(CC[O-])S(C)(=O)=O >> C=C(CCO)S(=C)(=O)[O-]  2 ± 1
C=C(CC[O-])S(C)(=O)=O >> CS(=O)([O-])=C1CCOC1  10 ± 1
C=C(CC[O-])S(C)(=O)=O >> [CH-]=C(CCO)S(C)(=O)=O  14 ± 1
C=C(CC[O-])S(C)(=O)=O >> C=C1CCO1.CS(=O)[O-]  33 ± 1
C=C(CC[O-])S(C)(=O)=O >> C=C([CH-]CO)S(C)(=O)=O  36 ± 1
C=CC([O-])CC(=C)C(C)(C)C >> [CH-]=CC(O)CC(=C)C(C)(C)C  22 ± 1
C=CC([O-])CC(=C)C(C)(C)C >> C=CC(O)[CH-]C(=C)C(C)(C)C  32 ± 1
C=CC([O-])CC(=C)C(C)(C)C >> C=CC(O)CC(=C)C(=C)C.[CH3-]  61 ± 1
C=C(CC([O-])CF)C(=O)O >> [O-]/C(O)=C1/COC(CF)C1  12 ± 1
C=C(CC([O-])CF)C(=O)O >> [CH-]=C(CC(O)CF)C(=O)O  14 ± 1
C=C(CC([O-])CF)C(=O)O >> C=C([CH-]C(O)CF)C(=O)O  32 ± 1
C=C(CC([O-])CF)C(=O)O >> C=C(CC(O)[CH-]F)C(=O)O  42 ± 1
C=C(CC([O-])CF)C(=O)O >> C=C(O)CC(=C)C(=O)O.[F-]  58 ± 1
C=C(CC([O-])CF)C(=O)O >> C=C(C[C-](O)CF)C(=O)O  59 ± 1
C=C(F)CC[O-] >> [CH-]=C(F)CCO  11 ± 1
C=C(F)CC[O-] >> F[C-]1CCOC1  24 ± 1
C=C(F)CC[O-] >> C=C(F)[CH-]CO  29 ± 1
C=C(F)CC[O-] >> C=C=C.C=O.[F-]  37 ± 1
C=C(F)CC[O-] >> C=C(F)C[CH-]O  60 ± 1
C=C(F)CC[O-] >> C1CO1.C=[C-]F  62 ± 1
C#CCC([O-])CC(=C)[Si](C)(C)C >> C=C(CC=O)[Si](C)(C)C.[CH-]=C=C  21 ± 1
C#CCC([O-])CC(=C)[Si](C)(C)C >> [CH-]=C=CC(O)CC(=C)[Si](C)(C)C  31 ± 1
C#CCC([O-])CC(=C)[Si](C)(C)C >> C#CC[C-](O)CC(=C)[Si](C)(C)C  57 ± 1
C=CCC([O-])CC#N >> N#CCC1C[CH-]CO1  27 ± 1
C=CCC([O-])CC#N >> C=[C-]CC(O)CC#N  27 ± 1
C=CCC([O-])CC#N >> C=CCC(O)[CH-]C#N  28 ± 1
C=CCC([O-])CC#N >> C=C[CH-]C(O)CC#N  37 ± 1
C=CCC([O-])CC#N >> C=CCC=C.N#C[O-]  46 ± 1
C=CCC([O-])CC#N >> C=CC[C-](O)CC#N  60 ± 1
C=C(CC[O-])S(C)=O >> C=C(CCO)S(=C)[O-]  6 ± 1
C=C(CC[O-])S(C)=O >> C/S([O-])=C1/CCOC1  15 ± 1
C=C(CC[O-])S(C)=O >> [CH-]=C(CCO)S(C)=O  15 ± 1
C=C(CC[O-])S(C)=O >> C/S([O-])=C1\CCOC1  16 ± 1
C=C(CC[O-])S(C)=O >> C=C([CH-]CO)S(C)=O  31 ± 1
C=C(CC[O-])S(C)=O >> C=C=C.C=O.CS[O-]  39 ± 1
C=C(CC[O-])S(C)=O >> C=C(CCOC)S[O-]  48 ± 1
C=C(C)C(=C)CC[O-] >> C=C([CH2-])C(=C)CCO  9 ± 1
C=C(C)C(=C)CC[O-] >> C=C1CCOC[C-]1C  12 ± 1
C=C(C)C(=C)CC[O-] >> [CH-]=C(CCO)C(=C)C  14 ± 1
C=C(C)C(=C)CC[O-] >> C=C(C)C(=C)[CH-]CO  33 ± 1
C=C(C)C(=C)CC[O-] >> C=C.C=C(C)C(=C)[O-]  48 ± 1
C=C(C)C(=C)CC[O-] >> C=C(C)C(=C)C[CH-]O  59 ± 1
C=CCC([O-])C(=O)O >> O=C(O)C1C[CH-]CO1  24 ± 1
C=CCC([O-])C(=O)O >> C=[C-]CC(O)C(=O)O  25 ± 1
C=CCC([O-])C(=O)O >> C=CCO/C=C(/[O-])O  29 ± 1
C=CCC([O-])C(=O)O >> C=C[CH-]C(O)C(=O)O  33 ± 1
C=CCC([O-])C(=O)O >> C=CCC1=C([O-])O1.O  47 ± 1
C=CCC([O-])C(=O)O >> C=CC/C(O)=C(\[O-])O  48 ± 1
C=CCC([O-])C(=O)O >> C=CC/C(O)=C(/[O-])O  49 ± 1
C=CCC([O-])C(=O)O >> [CH-]=CCC(O)C(=O)O  55 ± 1
C=C(CC#N)CC[O-] >> C=C([CH-]C#N)CCO  1 ± 1
C=C(CC#N)CC[O-] >> [CH-]=C(CC#N)CCO  21 ± 1
C=C(CC#N)CC[O-] >> N#CC[C-]1CCOC1  24 ± 1
C=C(CC#N)CC[O-] >> C=C([CH-]CO)CC#N  34 ± 1
C=C(CC#N)CC[O-] >> C=C1CCOC1.[C-]#N  38 ± 1
C=C(CC[O-])C(C)(C)C >> [CH-]=C(CCO)C(C)(C)C  15 ± 1
C=C(CC[O-])C(C)(C)C >> CC(C)(C)[C-]1CCOC1  22 ± 1
C=C(CC[O-])C(C)(C)C >> C=C([CH-]CO)C(C)(C)C  30 ± 1
C=C(CC[O-])C(C)(C)C >> C=C.C=C([O-])C(C)(C)C  43 ± 1
C=C(CC[O-])C(C)(C)C >> C=C1CCO1.C[C-](C)C  63 ± 2